Computed reactions and their energies (gas phase, electronic energies; products apart, ions in contact; closed-shell steps only; ±2 kJ/mol)

**CCOC1=CP1**

| product | reaction energy (kJ/mol) |
|---|---|
| CCO[C]C=P | +121 |
| C=C.O=C1CP1 | +17 |
| C=C.OC1=CP1 | +80 |
| C#CPOCC | -80 |
| CCOC1C=P1 | -20 |
| CCOC1=PC1 | -36 |
| C1=CP=1.CCO | +164 |

---

**N/C(CBr)=C1/C=NC1**

| product | reaction energy (kJ/mol) |
|---|---|
| C=NC=C=C(N)CBr | +48 |
| N=C(CBr)C1C=NC1 | +10 |
| N=C(CBr)C1=CNC1 | +17 |
| N/C(=C/Br)C1=CNC1 | +33 |
| NC(CBr)C1=CN=C1 | +170 |

---

**NCOCCCCl**

| product | reaction energy (kJ/mol) |
|---|---|
| C=N.OCCCCl | +82 |
| C=CCOCN.Cl | +89 |
| CCCOC=[NH2+].[Cl-] | +36 |
| C=CCCl.NCO | +76 |
| CC(Cl)COCN | -6 |
| CCCCl.NC=O | -44 |